Calculated reaction path (electronic energies, gas phase; ±0.7 kcal/mol)

CC[Si@@H](NC)[C@H](CF)OC → CC[Si](CCF)(NC)OC

Start (Å)
C -0.3 -0.3 2.4
C 0.3 -1.4 1.5
Si 0.1 -1.0 -0.3
N -1.5 -0.9 -0.9
C -2.4 -2.0 -0.8
C 0.9 0.6 -0.8
C 2.3 0.8 -0.3
F 3.0 1.8 -0.8
O 0.0 1.6 -0.4
C 0.2 2.8 -1.1
H 0.1 0.7 2.2
H -1.4 -0.2 2.2
H -0.2 -0.6 3.5
H 1.4 -1.5 1.7
H -0.1 -2.4 1.7
H 0.8 -2.1 -1.1
H -1.9 0.0 -0.8
H -3.2 -1.9 -1.6
H -1.9 -2.9 -1.0
H -2.9 -2.1 0.2
H 1.0 0.6 -1.9
H 2.9 -0.1 -0.5
H 2.3 0.9 0.8
H -0.6 3.5 -0.7
H 1.1 3.3 -0.9
H 0.0 2.7 -2.2

Saddle point (Å), 57.3 kcal/mol above the start
C -0.5 -0.1 2.6
C 0.3 -0.9 1.6
Si 0.1 -0.4 -0.2
N -1.5 -0.4 -0.9
C -2.2 -1.6 -1.3
C 1.6 0.1 -1.1
C 3.0 0.2 -0.6
F 3.9 0.5 -1.5
O 0.2 1.4 0.0
C -0.6 2.4 -0.5
H -0.2 1.0 2.6
H -1.6 -0.2 2.4
H -0.4 -0.5 3.6
H 1.4 -0.8 1.8
H 0.1 -2.0 1.7
H 0.5 -1.8 -0.9
H -2.1 0.4 -0.7
H -2.8 -1.4 -2.2
H -1.5 -2.4 -1.6
H -2.8 -2.0 -0.6
H 1.5 0.4 -2.1
H 3.2 -0.8 -0.2
H 3.0 0.9 0.3
H -1.6 2.4 -0.0
H -0.1 3.4 -0.4
H -0.8 2.2 -1.6

Product (Å), -47.0 kcal/mol from the start
C -0.8 -0.4 2.8
C 0.3 -0.8 1.7
Si -0.1 0.1 0.1
N -1.6 -0.2 -0.5
C -2.1 -1.3 -1.3
C 1.2 -0.5 -1.2
C 2.6 -0.2 -0.8
F 3.5 -0.6 -1.8
O 0.1 1.7 0.4
C -0.0 2.7 -0.6
H -0.8 0.6 3.0
H -1.8 -0.7 2.5
H -0.6 -0.9 3.7
H 1.3 -0.5 2.1
H 0.3 -1.8 1.6
H 1.1 -1.6 -1.3
H -2.4 0.3 -0.0
H -2.9 -1.0 -2.0
H -1.2 -1.6 -2.0
H -2.4 -2.1 -0.7
H 0.9 -0.0 -2.2
H 2.9 -0.7 0.1
H 2.8 0.9 -0.7
H -1.1 2.9 -0.7
H 0.4 3.6 -0.2
H 0.4 2.4 -1.5

Bond lengths, start to saddle to product (Å; atoms in order): Si3–H16 1.48, 1.61, 2.47; C6–O9 1.43, 2.22, 2.90; Si3–O9 2.67, 1.78, 1.64; C6–H16 2.77, 2.19, 1.09